Isomers, calculated energies in kcal/mol (electronic energies, gas phase; best shapes found)

CC1=C(N=N)COC1  0.0
C=C(N=N)C(C)C=O  0.6 ± 0.6
C=C(N=N)/C(C)=C\O  3.4 ± 0.6
CC(C=O)C1=NNC1  7.4 ± 0.6
C[C@@H]1C2=NN[C@@H]1OC2  44.3 ± 0.6
C[C@@H]1C2=NN[C@H]1OC2  44.5 ± 0.6

CC1=CC(N)N(C)S1  0.0
C/N=C/NCC(C)=S  0.6 ± 0.6
C=C(C)SN(C)C=N  5.8 ± 0.6

C=C=C(N)C(C)C(=O)NS  0.0
C=C=C(N)C(C)/C(O)=[NH+]/[S-]  6.5 ± 0.7
C=C=C(N)C(C)C(=O)[NH2+][S-]  19.1 ± 0.7
C=C=C(N)[C@@H](C)[C@]1(O)NS1  22.2 ± 0.7

C=C1CC(CO)C=[O+]1  0.0
C#CCC(C=[OH+])CO  25.5 ± 0.3
C#CCCC(O)[O+]=C  32.1 ± 0.3